Computed reactions, easiest found (gas phase, no zero-point energy; relative to separate molecules; products apart, ions in contact; machine-learned potential)

reactant: CN1CC(=S)OC(=C=C=O)S1
product: C=NCC(=S)OC(=S)C=C=O
barrier: 43.5 ± 0.8 kcal/mol
reaction energy: -11.9 ± 0.8 kcal/mol

reactant: CN1CC(=S)OC(=C=C=O)S1
product: CN1CC(=O)SC(=O)C#CS1
barrier: 46.8 ± 0.8 kcal/mol
reaction energy: +1.3 ± 0.8 kcal/mol

reactant: CN1CC(=S)OC(=C=C=O)S1
product: CN1C=C(S)OC(=C=C=O)S1
barrier: 62.2 ± 0.8 kcal/mol
reaction energy: +10.1 ± 0.8 kcal/mol

reactant: C=C1N[C@@H](C)S[C@@H]1SC
product: C=S.CC1=CSC(C)N1
barrier: 39.5 ± 0.7 kcal/mol
reaction energy: +24.5 ± 0.6 kcal/mol

reactant: C=C1N[C@@H](C)S[C@@H]1SC
product: C=C(/N=C/C)C(S)SC
barrier: 43.9 ± 0.7 kcal/mol
reaction energy: +13.5 ± 0.7 kcal/mol

reactant: C=C1N[C@@H](C)S[C@@H]1SC
product: CS[C@H]1S[C@H](C)N=C1C
barrier: 62.1 ± 0.6 kcal/mol
reaction energy: -11.1 ± 0.6 kcal/mol

reactant: C=C1N[C@@H](C)S[C@@H]1SC
product: CS/C=C(\C)NC(C)=S
barrier: 73.5 ± 0.7 kcal/mol
reaction energy: -1.8 ± 0.7 kcal/mol

reactant: C=C1N[C@@H](C)S[C@@H]1SC
product: C=C=NC(C)S[CH-][SH+]C
barrier: 76.5 ± 0.7 kcal/mol
reaction energy: +72.0 ± 0.7 kcal/mol

reactant: C=C=C=CN=C.N[C@@]1(Cl)O[C@@H]1F
product: C=C=C/C=N\C[C@]1(F)O[C@@]1(N)Cl
barrier: 42.9 ± 0.9 kcal/mol
reaction energy: -39.1 ± 0.8 kcal/mol

reactant: C=C=C=CN=C.N[C@@]1(Cl)O[C@@H]1F
product: CC#C/C=N\CC(F)OC(=N)Cl
barrier: 48.1 ± 0.8 kcal/mol
reaction energy: -52.4 ± 0.8 kcal/mol

reactant: C=C=C=CN=C.N[C@@]1(Cl)O[C@@H]1F
product: C=[N+]=CC#CC.N/C(Cl)=C(\[O-])F
barrier: 48.1 ± 2.2 kcal/mol
reaction energy: -17.1 ± 2.2 kcal/mol

reactant: C=C=C=CN=C.N[C@@]1(Cl)O[C@@H]1F
product: C=NCC#CC[C@]1(F)O[C@@]1(N)Cl
barrier: 65.7 ± 0.8 kcal/mol
reaction energy: -32.7 ± 0.8 kcal/mol